Isomers, calculated energies in kcal/mol (gas phase, electronic energies; best shapes found)

CSSC[N+](=O)[O-]  0.0
CSSCON=O  0.9 ± 0.5
CS(=O)SCN=O  9.2 ± 0.5
CSS/C=[N+](\[O-])O  12.8 ± 0.5
CSS/C=[N+](/[O-])O  14.2 ± 0.5
C=[S+]SCN([O-])O  56.3 ± 2.1